Computed reactions, easiest found (electronic energies, gas phase; relative to the pair in contact; products in contact; closed-shell steps only; machine-learned potential, ±0.7 kcal/mol)

# COC(=O)OCCC#N.[OH-]
1. O.[CH2-]OC(=O)OCCC#N; barrier 7 kcal/mol   ΔE 6 kcal/mol


# C=[O+]C.COC(=O)OCF
1. C=O.COC(=O)[O+](C)CF; barrier 58 kcal/mol   ΔE 17 kcal/mol
2. C=O.C[O+](C)C(=O)OCF; barrier 60 kcal/mol   ΔE 15 kcal/mol